Lowest calculated barriers found (electronic energies, gas phase; reactants and products apart; from a machine-learned potential)

CC#CC1=C=C(Cl)SCO1
  C=O.CC#CC#CC(=S)Cl   reaction energy 2 ± 3 kJ/mol, Ea = 89 ± 3 kJ/mol  (retro-[4+2] cycloaddition)
  C=S.CC#CC(=O)C#CCl   reaction energy 61 ± 3 kJ/mol, Ea = 115 ± 3 kJ/mol  (retro-[4+2] cycloaddition)
  C=[S+]C(Cl)=C=C([O-])C#CC   reaction energy 130 ± 9 kJ/mol, Ea = 136 ± 3 kJ/mol  (ring opening)
  C=C=C=C1C=C(Cl)SCO1   reaction energy -127 ± 3 kJ/mol, Ea = 189 ± 3 kJ/mol  ([1,5] hydrogen shift)


CCN/N=C\O.O[C@H]1C[C@H](F)O1
  CCNN[C@H](O)O[C@H]1C[C@H](F)O1   reaction energy -28 ± 4 kJ/mol, Ea = 110 ± 4 kJ/mol  (addition)